Computed reactions and their energies (electronic energies, gas phase; products apart; machine-learned potential, ±0.6 kcal/mol)

From C#CNC(=S)NB(O)O

| product | reaction energy (kcal/mol) | kind |
|---|---|---|
| C#C/N=C(/S)NB(O)O | 14.2 | [1,3] hydrogen shift |
| C=C=N.O[B-](O)=NC#[S+] | 8.4 |  |
| C#C/N=C(\[S-])[NH2+]B(O)O | 33.4 | [1,3] hydrogen shift |
| C#CN.O[B-](O)=NC#[S+] | 22.5 |  |
| C#C/N=C1/[NH2+][B-](O)(O)S1 | 33.0 |  |